Calculated reactions (electronic energies, gas phase; relative to separate molecules; closed-shell steps only)

reactant: CCC1=[C:1](C)[CH2:2]C=C1O
product: CCC1=C(O)C=[CH:2][CH:1]1C
bonds: broken C2–H3; formed C1–H3
barrier: 33 ± 1 kcal/mol

reactant: CCC1=C(C)[CH2:1][CH:2]=C1O
product: CCC1=C(O)[CH2:2][CH:1]=C1C
bonds: broken C1–H3; formed C2–H3
barrier: 36 ± 1 kcal/mol

reactant: CCC1=C(C)C[CH:1]=C1[OH:2]
product: CCC1=C(C)C[CH2:1]C1=[O:2]
bonds: broken O2–H3; formed C1–H3
barrier: 61 ± 1 kcal/mol

reactant: OC1=CCC([CH3:3])=C1[CH2:2][CH3:1]
product: OC1=CCC(=[CH2:3])C1=[CH2:2].[CH4:1]
bonds: broken C1–C2, C3–H4; formed C1–H4
barrier: 81 ± 2 kcal/mol

* * *

reactant: C[C@@H:1]1[C@@H:2]2NC[C@@:3]1(C)[O:4]2
product: C/[CH:1]=[C:3](/C)CN[CH:2]=[O:4]
bonds: broken C1–C2, C3–O4
barrier: 53 ± 2 kcal/mol

reactant: C[C@H]1[C@@]2(C)C[NH:2][C@@H:1]1[O:3]2
product: C[C@H]1[C@](C)([OH:3])C[N:2]=[CH:1]1
bonds: broken C1–O3, N2–H4; formed O3–H4
barrier: 58 ± 1 kcal/mol

* * *

reactant: NC1=[CH:1]OC1S.O=CC1=[PH]=[CH:2]1
product: [NH2+]=C1[C@H](S)O[C@H:1]1[C@@H:2]1P/C1=C\[O-]
bonds: formed C1–C2
barrier: 9 ± 1 kcal/mol

reactant: N[C:1]1=[CH:2]OC1S.O=C[C:3]1=[PH:4]=C1
product: N[C@H:1]1[C@H](S)O[C@@H:2]1[C@@:3]1(C=O)C=[P:4]1
bonds: broken P4–H5; formed C1–H5, C2–C3
barrier: 16 ± 1 kcal/mol

reactant: C1=[PH]=C1[CH:4]=[O:3].NC1=[CH:1]O[CH:2]1S
product: NC1=[C:2](S)O[C@H:1]1[C@H:4](C1=CP1)[OH:3]
bonds: broken C2–H5; formed C1–C4, H5–O3
barrier: 20 ± 1 kcal/mol

reactant: C1=[PH]=C1[CH:4]=[O:3].SC1O[CH:2]=C1[NH2:1]
product: S[C@@H]1O[C@@H:2]([C@H:4](C2=CP2)[OH:3])C1=[NH:1]
bonds: broken N1–H5; formed C2–C4, H5–O3
barrier: 20 ± 1 kcal/mol

reactant: C1=[PH]=C1[CH:3]=[O:2].SC1OC=C1[NH2:1]
product: S[C@@H]1OC=C1[NH:1][C@H:3](C1=CP1)[OH:2]
bonds: broken N1–H4; formed N1–C3, H4–O2
barrier: 31 ± 1 kcal/mol

* * *

reactant: CNCC[C:2]#[CH:1].O=c1ooc([SH:3])[c:4]1Cl
product: CNCC[C:2](=[CH2:1])[C:4]1(Cl)C(=O)OOC1=[S:3]
bonds: broken S3–H5; formed C1–H5, C2–C4
barrier: 17 ± 1 kcal/mol

reactant: CNCC[C:2]#[CH:1].O=c1ooc([SH:3])[c:4]1Cl
product: CNCC/[CH:2]=[CH:1]/[C:4]1(Cl)C(=O)OOC1=[S:3]
bonds: broken S3–H5; formed C1–C4, C2–H5
barrier: 24 ± 1 kcal/mol

reactant: C#CCC[NH:1]C.O=c1oo[c:2](S)[c:3]1Cl
product: C#CCC[N:1](C)[C@@:2]1(S)OOC(=O)[C@@H:3]1Cl
bonds: broken N1–H4; formed N1–C2, H4–C3
barrier: 39 ± 1 kcal/mol

reactant: CNCC[C:2]#[CH:1].O=c1ooc([SH:3])c1Cl
product: CNCC/[CH:2]=[CH:1]/[S:3]c1ooc(=O)c1Cl
bonds: broken S3–H4; formed C1–S3, C2–H4
barrier: 47 ± 1 kcal/mol

reactant: CNC[CH2:2]C#[CH:1].Sc1oo[c:4](=[O:3])c1Cl
product: CNC[CH:2]=C=[CH:1][O:3][CH:4]1OOC(S)=C1Cl
bonds: broken C2–H5; formed C1–O3, H5–C4
barrier: 63 ± 1 kcal/mol

* * *

reactant: CO[C@@]1(C)CC[O:1][C@H:2]1[NH2:3]
product: COC(C)(CC[OH:1])[CH:2]=[NH:3]
bonds: broken O1–C2, N3–H4; formed O1–H4
barrier: 60 ± 1 kcal/mol

reactant: C[O:1][C@@:2]1([CH3:3])CCO[C@H]1N
product: C[OH:1].NC1OCC[C:2]1=[CH2:3]
bonds: broken O1–C2, C3–H4; formed O1–H4
barrier: 74 ± 1 kcal/mol

reactant: CO[C@]1(C)[C@H](N)[O:3][CH2:2][CH2:1]1
product: CO[C@](C)([C@H](N)[OH:3])[CH:1]=[CH2:2]
bonds: broken C1–H4, C2–O3; formed O3–H4
barrier: 82 ± 1 kcal/mol

* * *

reactant: CC[Si@@:1]1([CH3:2])COC[C@@H:3]1N
product: CC[Si:1](COC[CH2:3]N)=[CH2:2]
bonds: broken Si1–C3, C2–H4; formed C3–H4
barrier: 89 ± 1 kcal/mol

reactant: C[CH2:1][Si@@:2]1([CH3:3])COC[C@@H]1N
product: C[CH3:1].NC1COC[Si:2]1=[CH2:3]
bonds: broken C1–Si2, C3–H4; formed C1–H4
barrier: 95 ± 1 kcal/mol

reactant: C[CH2:1][Si@@:2]1(C)COC[C@@H:3]1N
product: C[CH3:1].C[Si:2]1=[C:3](N)COC1
bonds: broken C1–Si2, C3–H4; formed C1–H4
barrier: 98 ± 1 kcal/mol

reactant: CC[Si@@]1(C)CO[CH2:1][C@@H:2]1[NH2:3]
product: CC[Si](C)(CO[CH3:1])[CH:2]=[NH:3]
bonds: broken C1–C2, N3–H4; formed C1–H4
barrier: 102 ± 1 kcal/mol

* * *

reactant: C1ON1S[CH:2]=[CH2:1].C[C:3](C)=N[CH:4]=N
product: C[C:3](C)(N=[C:4]=N)[CH2:1][CH2:2]SN1CO1
bonds: broken C4–H5; formed C1–C3, C2–H5
barrier: 37 ± 1 kcal/mol

* * *

reactant: C[Si](C)(C)O/C=[CH:1]/[c:2]1ccc[o:3]1
product: C[Si](C)(C)OC=[C:1]=[C:2]=C/C=C\[OH:3]
bonds: broken C1–H4, C2–O3; formed O3–H4
barrier: 92 ± 1 kcal/mol

* * *

reactant: CN(N)[C:1]1(C)[CH2:2][CH2:3][N:4]1N
product: CN(N)[C:1](C)=[CH2:2].N[N:4]=[CH2:3]
bonds: broken C1–N4, C2–C3
barrier: 48 ± 2 kcal/mol

reactant: CN(N)C1(C)C[CH2:1][N:2]1[NH2:3]
product: CN(N)C(C)(C[CH3:1])[N:2]=[NH:3]
bonds: broken C1–N2, N3–H4; formed C1–H4
barrier: 56 ± 2 kcal/mol

* * *

reactant: C#C[C:1]12CCC(=O)[O:2][N:3]1[CH2:4]2
product: C#C[C:1]1([N:3]=[CH2:4])CCC(=O)[O:2]1
bonds: broken C1–C4, O2–N3; formed C1–O2
barrier: 42 ± 1 kcal/mol

reactant: C#CC12CCC(=[O:1])[O:2][N:3]1[CH2:4]2
product: C#CC1(CCC([OH:1])=[O:2])[N:3]=[CH:4]1
bonds: broken O2–N3, C4–H5; formed O1–H5
barrier: 49 ± 1 kcal/mol

reactant: O=[C:3]1CC[C:2]2(C#[CH:1])C[N:5]2[O:4]1
product: O=[C:3]1CC[C:2](C[N:5]=[O:4])=C=[CH:1]1
bonds: broken C2–N5, C3–O4; formed C1–C3
barrier: 80 ± 1 kcal/mol

* * *

reactant: CN1C[C:2]([Cl:3])=N1.ClCC(Cl)[NH2:1]
product: CN1C[C:2]([NH:1]C(Cl)CCl)=N1.[ClH:3]
bonds: broken N1–H4, C2–Cl3; formed N1–C2, H4–Cl3
barrier: 35 ± 1 kcal/mol

* * *

reactant: C/[C:4]([SiH3])=C(\P)[CH2:3][CH2:2][CH3:1]
product: C[CH:4]([SiH3])C(P)=[CH2:3].[CH2:1]=[CH2:2]
bonds: broken C1–H5, C2–C3; formed C4–H5
barrier: 58 ± 1 kcal/mol

reactant: C/C(=C(\P)[CH2:2][CH2:1]C)[SiH3:3]
product: CC(C(P)=[CH2:2])=[SiH2:3].C[CH3:1]
bonds: broken C1–C2, Si3–H4; formed C1–H4
barrier: 79 ± 2 kcal/mol